Loss of water: 10 computed examples (electronic energies, gas phase; products apart; closed-shell steps only)

reaction energy in kJ/mol
C=C=C/C=C\C(O)NO | C=C=C/C=C\C=N/O.O | -2 ± 3
CCC(C)O | C=CCC.O | 64 ± 1
CCOCC(O)CCCl | CCO/C=C/CCCl.O | 51 ± 3
N[C@]1(C=O)CCC[C@@H]1O | NC1(C=O)C=CCC1.O | 60 ± 3
CC([SiH3])(Cl)CCO | C=CC(C)([SiH3])Cl.O | 51 ± 2
CCC(NO)OCO | CCC(=N)OCO.O | -138 ± 2
C=CB(N(C)O)C(C)(C)C | C=CB(N=C)C(C)(C)C.O | -83 ± 3
CCC(O)(O)N(C)O | CCC(=O)N(C)O.O | -4 ± 2
O=C/C=C\NC(O)O | O.O=C/C=C\N=C\O | 64 ± 2
CN[C@](C)(O)C[C@@H]1O[C@H]1C | C=C(C[C@@H]1O[C@H]1C)NC.O | 63 ± 3